Calculated reaction path (gas phase, no zero-point energy; ±0.02 eV)

CC/N=C/N=C(C)C → C=C(C)/N=C\NCC ([1,5] hydrogen shift)

Start (Å)
C 0.8 -0.0 -3.4
C 0.7 0.9 -2.2
N 0.2 0.2 -1.0
C 1.0 0.1 -0.0
N 0.7 -0.6 1.1
C -0.4 -0.4 1.8
C -0.7 -1.3 2.9
C -1.4 0.7 1.6
H 1.2 0.5 -4.3
H 1.5 -0.9 -3.2
H -0.2 -0.5 -3.6
H 0.1 1.7 -2.4
H 1.7 1.3 -2.0
H 2.0 0.6 -0.0
H -1.7 -1.8 2.8
H -0.7 -0.8 3.9
H 0.1 -2.1 3.0
H -1.6 1.2 2.5
H -1.1 1.4 0.8
H -2.3 0.2 1.2

Saddle point (Å), 1.31 eV above the start
C 0.1 -0.2 -2.8
C 0.6 1.0 -2.1
N 0.3 0.9 -0.7
C 1.3 0.4 0.1
N 1.1 -0.1 1.3
C -0.2 -0.2 1.7
C -0.4 -1.3 2.7
C -1.3 0.5 1.2
H 0.3 -0.1 -3.9
H 0.7 -1.1 -2.4
H -0.9 -0.4 -2.7
H 0.1 1.9 -2.5
H 1.7 1.2 -2.2
H 2.3 0.3 -0.3
H -1.4 -1.8 2.6
H -0.4 -0.9 3.7
H 0.3 -2.1 2.7
H -2.3 0.1 1.5
H -1.2 1.6 1.2
H -0.8 0.6 -0.1

Product (Å), 0.06 eV from the start
C 0.7 -0.5 -2.7
C 0.7 0.9 -2.1
N 0.2 0.9 -0.7
C 1.1 0.6 0.3
N 0.8 0.2 1.5
C -0.5 -0.0 1.8
C -0.7 -1.4 2.4
C -1.5 0.9 1.8
H 1.0 -0.5 -3.8
H 1.3 -1.2 -2.1
H -0.3 -0.9 -2.7
H 0.1 1.5 -2.7
H 1.7 1.2 -2.1
H 2.1 0.7 0.0
H -1.8 -1.5 2.7
H -0.1 -1.6 3.2
H -0.5 -2.2 1.6
H -2.5 0.7 2.1
H -1.3 1.9 1.4
H -0.7 0.7 -0.6

Changing bonds at start, saddle and product (Å; atoms numbered as listed): C8–H20 1.09, 1.36, 2.47; N3–H20 3.39, 1.34, 1.01